[1,2] shift of a group, calculated (gas phase, no zero-point energy; closed-shell steps only)

reaction energy in kcal/mol
CC1C=CCNSS1 | CC1C=CC[NH+]([S-])S1 | 28.6 ± 0.6
C/C(ON=S)=C(/Br)CO | C/C(OS#N)=C(/Br)CO | -24.0 ± 0.7
O=[N+]([O-])[C@@H]1C[C@@H]2CCC[C@H]1C2 | O=NO[C@@H]1C[C@@H]2CCC[C@H]1C2 | 2.3 ± 0.8
O=[N+]([O-])COB(O)O | O=NOCOB(O)O | -4.0 ± 0.6
C=CB1CSCCO1 | C=CB1OCC[S+]1[CH2-] | 48.7 ± 0.6
CCC(=O)B(C)[SiH3] | CC[B-](C)([SiH3])C#[O+] | -15.6 ± 0.5
C/N=N/C(=C=O)C1CN1C | CN=[N+]=C=C([O-])C1CN1C | 15.1 ± 0.7
CCC1CCCN1NOC | CCC1CCCN1[NH+](C)[O-] | 5.3 ± 0.7
O=C1OC(N=S)[SiH2]1 | O=C1OC=[N+]([S-])[SiH2]1 | -34.2 ± 2.1
C1OC2CN=C1O2 | [C]1OC2CN1CO2 | -5.1 ± 0.5